Computed reactions and barriers (gas phase, electronic energies; products apart; machine-learned potential)

C[C@@H:1]1[O:2][C@@H:3]1[S:4]C=[O:5] → C[CH:1]([CH:3]=[O:2])[O:5]C=[S:4] (rearrangement): broken C1–O2, C3–S4; formed C1–O5; ΔE = -11.1 ± 0.5 kcal/mol; activation energy 34.7 ± 0.6 kcal/mol

C[C@@H]1[O:1][C@@H:2]1[S:3][CH:4]=O → CC([OH:1])[CH:2]=[S:3].[O+]#[C-:4] (loss of carbon monoxide): broken O1–C2, S3–C4, C4–H5; formed O1–H5; ΔE = -9.5 ± 0.5 kcal/mol; activation energy 38.5 ± 0.5 kcal/mol

C[C@@H:1]1[O:2][C@@H:3]1[S:4]C=O → C[CH:1]([CH:3]=[O:2])[S:4]C=O (rearrangement): broken C1–O2, C3–S4; formed C1–S4; ΔE = -22.0 ± 0.5 kcal/mol; activation energy 51.6 ± 0.5 kcal/mol

C[C@@H:1]1[O:2][C@@H:3]1SC=O → C[C:1](=[O:2])[CH2:3]SC=O (rearrangement): broken C1–H4, O2–C3; formed C3–H4; ΔE = -27.4 ± 0.5 kcal/mol; activation energy 56.9 ± 2.1 kcal/mol

O=CS[C@@H]1[C@H:2]([CH3:1])[O:3]1 → O=CSC([CH:2]=[CH2:1])[OH:3] (rearrangement): broken C1–H4, C2–O3; formed O3–H4; ΔE = -11.9 ± 0.5 kcal/mol; activation energy 61.3 ± 0.5 kcal/mol